Partners for CSC(=O)CS: lowest computed barriers found (electronic energies, gas phase; reactants and products apart; closed-shell steps only; ±3 kJ/mol)

vinyl alcohol: CSC(O)(CS)CC=O, barrier 85 kJ/mol, ΔE -57 kJ/mol
dimethylamine: CN(C)C(=O)CS.CS, barrier 95 kJ/mol, ΔE -30 kJ/mol
pyrrole: CS[C@]1(CS)O[C@@H]2C=C[C@H]1N2, barrier 138 kJ/mol, ΔE 102 kJ/mol
1,3-butadiene: CSC1(CS)CC=CCO1, barrier 151 kJ/mol, ΔE -65 kJ/mol
water: CS.O=C(O)CS, barrier 173 kJ/mol, ΔE -2 kJ/mol
methanethiol: CS.O=C(CS)CS, barrier 281 kJ/mol, ΔE 34 kJ/mol
trimethylphosphine: CP(C)CC(=O)CS.CS, barrier 294 kJ/mol, ΔE 32 kJ/mol